Easiest reactions found, calculated (gas phase, no zero-point energy; reactants and products apart; closed-shell steps only; from a machine-learned potential)

CSCCCP.N#CN1C2CN21
* N#CNC1CN1CSCCCP, barrier 32 ± 2 kcal/mol, reaction energy -59 ± 1 kcal/mol

CCC1=[O+][BH-](C)CC1=O
* CCC1OB(C)CC1=O, barrier 26 ± 1 kcal/mol, reaction energy -40 ± 1 kcal/mol
* CCC1(C)OBCC1=O, barrier 38 ± 1 kcal/mol, reaction energy -32 ± 1 kcal/mol
* CC/C=[O+]/[BH-](C)C=C=O, barrier 59 ± 1 kcal/mol, reaction energy 17 ± 1 kcal/mol
* CCC1=[O+][BH-](C)C=C1O, barrier 72 ± 1 kcal/mol, reaction energy -3 ± 1 kcal/mol
* C/C=C1/[OH+][BH-](C)CC1=O, barrier 75 ± 1 kcal/mol, reaction energy 14 ± 1 kcal/mol
* CCC1=C(O)CB(C)O1, barrier 75 ± 1 kcal/mol, reaction energy -28 ± 1 kcal/mol

CCC(C)([SiH3])/C(N)=C(/C)Br
* CC[C@@](C)([SiH2-])C(=[NH2+])[C@@H](C)Br, barrier 50 ± 1 kcal/mol, reaction energy 16 ± 1 kcal/mol
* C/C([SiH3])=C(\N)C(C)Br.C=C, barrier 54 ± 1 kcal/mol, reaction energy 14 ± 1 kcal/mol
* CC[C@@](C)([SiH3])C(=N)[C@@H](C)Br, barrier 55 ± 1 kcal/mol, reaction energy -8 ± 1 kcal/mol
* C/C=C(\N)C(C)(CC)[SiH2]Br, barrier 61 ± 2 kcal/mol, reaction energy -41 ± 1 kcal/mol
* CC/C(C[SiH3])=C(\N)C(C)Br, barrier 62 ± 1 kcal/mol, reaction energy -11 ± 1 kcal/mol
* Br.C=C=C(N)C(C)([SiH3])CC, barrier 65 ± 1 kcal/mol, reaction energy 29 ± 1 kcal/mol
* C=C(Br)/C(N)=C(/C)CC.[SiH4], barrier 71 ± 1 kcal/mol, reaction energy 23 ± 1 kcal/mol
* CC(Br)=C=N.CCC(C)[SiH3], barrier 98 ± 1 kcal/mol, reaction energy 28 ± 1 kcal/mol

CPC(C)(CP)SS
* C/P=C(/C)CP.SS, barrier 46 ± 1 kcal/mol, reaction energy 23 ± 1 kcal/mol
* C/P=C(\C)CP.SS, barrier 58 ± 2 kcal/mol, reaction energy 24 ± 1 kcal/mol
* CPSC(C)(S)CP, barrier 61 ± 1 kcal/mol, reaction energy -5 ± 1 kcal/mol
* C/C(=C/P)SS.CP, barrier 68 ± 1 kcal/mol, reaction energy 26 ± 1 kcal/mol
* CPC(C)(C)SSP, barrier 72 ± 1 kcal/mol, reaction energy -12 ± 1 kcal/mol

CCSSC#N.CN1CC1=O
* CCSSC(=N)OC1=CN1C, barrier 67 ± 1 kcal/mol, reaction energy 39 ± 1 kcal/mol

CC/C=[O+]\c1ccccc1
* CC[C@@H]1[O+]=C2C=CC=C[C@@H]21, barrier 29 ± 1 kcal/mol, reaction energy 17 ± 1 kcal/mol

C=C(C)NC(=O)C(C)(C)PF
* CC1CP(F)C(C)(C)C(=O)N1, barrier 33 ± 1 kcal/mol, reaction energy -23 ± 1 kcal/mol
* CC(C)=NC(=O)C(C)(C)PF, barrier 78 ± 1 kcal/mol, reaction energy 1 ± 1 kcal/mol
* C=C(C)N=C=O.CC(C)PF, barrier 81 ± 1 kcal/mol, reaction energy 17 ± 1 kcal/mol
* C.C=C(C)NC(=O)/C(C)=P/F, barrier 88 ± 2 kcal/mol, reaction energy 14 ± 1 kcal/mol

C#COCCO.FC1=CCNC1
* C=C(OCCO)C1(F)C=CNC1, barrier 41 ± 1 kcal/mol, reaction energy -58 ± 1 kcal/mol
* OCCOC#C[C@@H]1CNC[C@H]1F, barrier 88 ± 1 kcal/mol, reaction energy -28 ± 1 kcal/mol